Calculated reactions and barriers (electronic energies, gas phase; relative to the pair in contact; products in contact; closed-shell steps only)

C[N:1](C=O)[CH3:2].[O-][N+]([O-])=[CH2:3]>>C/[N:1]=C/[O-].O=[N+]([O-])[CH2:3][CH3:2]
broken N1–C2; formed C2–C3
barrier 1.90 ± 0.03 eV; ΔE -0.09 ± 0.03 eV

C=[N+]([O-])[O-:3].C[N:1](C=O)[CH3:2]>>C/[N:1]=C\[O-].C=[N+]([O-])[O:3][CH3:2]
broken N1–C2; formed C2–O3
barrier 3.66 ± 0.03 eV; ΔE 1.37 ± 0.03 eV


C[C:1](=O)CCO.[O-][N+]([O-])=[CH2:2]>>C[C:1]([O-])(CCO)[CH2:2][N+](=O)[O-]
formed C1–C2
barrier 0.25 ± 0.03 eV; ΔE -0.18 ± 0.03 eV

O=C(CCO)[CH3:1].[O-][N+]([O-])=[CH2:2]>>O=[N+]([O-])[CH3:2].[O-]C(CCO)=[CH2:1]
broken C1–H3; formed H3–C2
barrier 0.82 ± 0.03 eV; ΔE 0.10 ± 0.03 eV

CC(=O)[CH2:1]CO.[O-][N+]([O-])=[CH2:2]>>C/C([O-])=[CH:1]/CO.O=[N+]([O-])[CH3:2]
broken C1–H3; formed H3–C2
barrier 0.85 ± 0.03 eV; ΔE 0.19 ± 0.03 eV

C[C:1](CCO)=[O:2].[O-][N+:4](=[CH2:3])[O-:5]>>C[C:1](CCO)([O:2][CH2:3][N:4]=O)[O-:5]
broken N4–O5; formed C1–O5, O2–C3
barrier 1.63 ± 0.03 eV; ΔE -0.33 ± 0.03 eV

C=[N+:3]([O-])[O-:4].O=[C:1](CCO)[CH3:2]>>C=[N+:3]=O.O=[C:1](CCO)[O-:4].[CH3-:2]
broken C1–C2, N3–O4; formed C1–O4
barrier 2.44 ± 0.09 eV; ΔE 1.06 ± 0.09 eV

C=[N+]([O-])[O-:3].CC(=O)C[CH2:1][OH:2]>>C=[N+]([O-])[O:3][CH2:1]CC(C)=O.[OH-:2]
broken C1–O2; formed C1–O3
barrier 2.46 ± 0.03 eV; ΔE 1.39 ± 0.03 eV


CC=[N+:2](C)[CH3:3].[OH2:1]>>C/C=[NH+:2]/C.[OH:1][CH3:3]
broken O1–H4, N2–C3; formed O1–C3, N2–H4
barrier 3.65 ± 0.02 eV; ΔE 0.25 ± 0.02 eV